Computed reactions, easiest found (gas phase, electronic energies; products apart; machine-learned potential, ±0.8 kcal/mol)

# C=C[C@](C)(Cl)[C@@H](C)[C@H](C)CN
* C=C/C(C)=C(/C)C(C)CN.Cl, barrier 50.0 kcal/mol, ΔE = +15.7 kcal/mol  (loss of hydrogen chloride)
* C=CC(=C)[C@@H](C)[C@H](C)CN.Cl, barrier 50.4 kcal/mol, ΔE = +15.0 kcal/mol  (loss of hydrogen chloride)
* C=C=C(C)[C@@H](C)[C@H](C)CN.Cl, barrier 57.3 kcal/mol, ΔE = +26.0 kcal/mol  (loss of hydrogen chloride)
* C[C@@H]1[C@H](N)[C@@H](C)[C@](C)(Cl)[C@H]1C, barrier 85.4 kcal/mol, ΔE = -24.6 kcal/mol
* C[C@H]1[C@H](C)CNCC[C@]1(C)Cl, barrier 95.0 kcal/mol, ΔE = -13.6 kcal/mol
* C[C@H]1[C@H](C)[C@@](C)(Cl)CC[C@H]1N, barrier 97.1 kcal/mol, ΔE = -28.4 kcal/mol
* C=C[C@](C)(Cl)[C@@H](C)CC.C=N, barrier 107.7 kcal/mol, ΔE = +19.4 kcal/mol

# C=C(NC)C1(Cl)OC=CCO1
* C=C(NC)C(=O)Cl.C=CC=O, barrier 36.1 kcal/mol, ΔE = +3.2 kcal/mol  (retro-[4+2] cycloaddition)
* C/N=C1\C[C@H]2CCO[C@]1(Cl)O2, barrier 64.8 kcal/mol, ΔE = -12.0 kcal/mol

# CC1C(Cl)=C2NN21
* C[C@H]1N2C(=N)[C@@]12Cl, barrier 3.7 kcal/mol, ΔE = -65.0 kcal/mol  ([1,3] shift of a group)
* CC1=C(Cl)[C-]2[NH2+]N12, barrier 33.9 kcal/mol, ΔE = +3.0 kcal/mol  (hydrogen shift)
* CC1=NN[C]C1Cl, barrier 37.2 kcal/mol, ΔE = -69.0 kcal/mol

# COC1(N=O)OC=C1O
* CO/C(N=O)=C(\O)C=O, barrier 14.9 kcal/mol, ΔE = -35.1 kcal/mol  (ring opening)
* C=O.O=NC1=C(O)CO1, barrier 60.9 kcal/mol, ΔE = +10.6 kcal/mol  (loss of formaldehyde)